Calculated barriers (electronic energies, gas phase; relative to separate molecules; closed-shell steps only; machine-learned potential)

Reactions of N[C@]12CCC[C@@H]1CCN2
  C1CC2=NCCC2C1.N   Ea = 2.46 ± 0.03 eV
  N=C1CCCC1CCN   Ea = 2.47 ± 0.03 eV
  N=C1CCCCCCN1   Ea = 4.36 ± 0.03 eV

Reactions of BrC1ONCS1.S=C=NP1C=N1
  C=NP(N=C=S)N1CSC(Br)O1   Ea = 1.50 ± 0.04 eV
  BrC1O[N-]CS1.C=N/P=N/C#[S+]   Ea = 2.16 ± 0.09 eV

Reactions of CC1=N[C@]2(O)C[C@]12N
  CC1=C(N)CC(O)=N1   Ea = 0.49 ± 0.03 eV